Computed reactant, transition state and product (gas phase, electronic energies; from a machine-learned potential, ±0.02 eV)

C=C[C@@H]1C[C@@H]1C#N → C1=CCC=CCN=1 ([3,3] sigmatropic shift)

14
reactant, positions in Å
C -2.03 0.24 0.34
C -1.18 -0.56 -0.30
C 0.20 -0.86 0.14
C 0.96 0.05 1.03
C 1.37 -0.06 -0.42
C 1.09 1.04 -1.30
N 0.87 1.93 -2.00
H -3.02 0.43 -0.05
H -1.76 0.73 1.26
H -1.50 -1.04 -1.23
H 0.42 -1.92 0.24
H 1.63 -0.37 1.76
H 0.49 0.98 1.32
H 2.27 -0.60 -0.65

14
transition state, 1.63 eV above the reactant
C -1.53 0.71 -0.38
C -1.16 -0.64 -0.22
C -0.04 -1.06 0.47
C 0.98 -0.16 1.09
C 1.58 0.11 -0.28
C 0.87 1.04 -0.95
N -0.13 1.69 -1.17
H -2.37 0.94 -1.01
H -1.44 1.37 0.48
H -1.66 -1.38 -0.83
H 0.22 -2.10 0.41
H 1.65 -0.67 1.77
H 0.58 0.74 1.55
H 2.25 -0.58 -0.76

14
product, 1.00 eV relative to the reactant
C -1.44 0.66 -0.87
C -1.28 -0.45 0.14
C -0.20 -0.87 0.83
C 1.27 -0.47 0.79
C 1.65 0.47 -0.33
C 0.67 1.30 -0.60
N -0.48 1.75 -0.57
H -1.29 0.29 -1.89
H -2.44 1.06 -0.81
H -2.20 -0.97 0.37
H -0.39 -1.65 1.56
H 1.84 -1.39 0.66
H 1.55 -0.09 1.78
H 2.54 0.36 -0.92

Bond lengths, start to saddle to product (Å; atoms in order): C3-C5 1.52, 2.14, 2.56; C1-N7 4.09, 1.88, 1.49


CC[C@](C)(CN)[C@@H]1CO1 → CC[C@]1(C)CNC[C@@H]1O

24
reactant, positions in Å
C 1.52 -2.13 -0.60
C 0.29 -1.64 0.15
C -0.12 -0.17 -0.07
C -0.53 0.08 -1.52
C 1.07 0.72 0.31
N 0.77 2.15 0.28
C -1.32 0.07 0.82
C -2.04 1.34 0.94
O -1.17 0.88 2.00
H 2.42 -1.60 -0.28
H 1.42 -2.00 -1.67
H 1.68 -3.19 -0.40
H 0.43 -1.79 1.22
H -0.57 -2.27 -0.14
H -0.74 1.13 -1.68
H -1.42 -0.50 -1.77
H 0.26 -0.22 -2.21
H 1.86 0.54 -0.42
H 1.45 0.39 1.28
H 1.62 2.68 0.12
H 0.41 2.43 1.18
H -1.91 -0.82 1.01
H -3.09 1.34 1.19
H -1.67 2.20 0.40

24
transition state, 2.37 eV above the reactant
C 1.57 -2.14 -0.39
C 0.27 -1.65 0.24
C -0.13 -0.22 -0.12
C -0.47 -0.09 -1.60
C 0.98 0.77 0.29
N 0.41 2.06 0.69
C -1.34 0.17 0.75
C -1.77 1.55 0.50
O -0.99 0.43 2.05
H 2.42 -1.51 -0.10
H 1.52 -2.16 -1.48
H 1.80 -3.15 -0.06
H 0.34 -1.70 1.33
H -0.54 -2.32 -0.06
H -0.63 0.95 -1.89
H -1.38 -0.65 -1.83
H 0.33 -0.48 -2.23
H 1.67 0.93 -0.55
H 1.54 0.35 1.12
H 0.91 2.86 0.33
H 0.30 2.10 1.69
H -2.14 -0.57 0.61
H -2.46 1.95 1.23
H -1.59 2.15 -0.38

24
product, -1.07 eV relative to the reactant
C 1.56 -2.13 -0.27
C 0.38 -1.48 0.45
C -0.08 -0.17 -0.17
C -0.40 -0.34 -1.65
C 0.95 0.98 0.04
N 0.25 1.95 0.89
C -1.35 0.38 0.54
C -1.15 1.89 0.47
O -1.46 -0.02 1.90
H 2.40 -1.43 -0.37
H 1.29 -2.46 -1.27
H 1.92 -2.99 0.28
H 0.65 -1.31 1.49
H -0.46 -2.18 0.47
H -0.87 0.55 -2.06
H -1.08 -1.18 -1.80
H 0.50 -0.54 -2.23
H 1.23 1.41 -0.93
H 1.86 0.64 0.53
H 0.64 2.88 0.82
H -0.77 0.47 2.36
H -2.26 0.04 0.05
H -1.80 2.42 1.15
H -1.31 2.25 -0.55

Changing bonds at start, saddle and product (Å; atoms numbered as listed): N6-H21 1.01, 1.01, 2.33; C8-O9 1.44, 2.07, 2.40; N6-C8 3.00, 2.25, 1.46; O9-H21 2.36, 2.14, 0.96